Computed reactions and barriers (gas phase, no zero-point energy; products apart; closed-shell steps only)

ONC[PH:1]C[SH:2] → ONC[PH2:1]1C[S:2]1 (rearrangement): broken S2–H3; formed P1–S2, P1–H3; barrier 146 ± 2 kJ/mol; ΔE 99 ± 2 kJ/mol

SCP[CH2:3][NH:2][OH:1] → SCP[CH:3]=[NH:2].[OH2:1] (loss of water): broken O1–N2, C3–H4; formed O1–H4; barrier 242 ± 2 kJ/mol; ΔE -104 ± 2 kJ/mol

ONC[PH:1][CH2:2][SH:3] → ONC[P:1]=[CH2:2].[SH2:3] (loss of hydrogen sulfide): broken P1–H4, C2–S3; formed S3–H4; barrier 260 ± 2 kJ/mol; ΔE 87 ± 2 kJ/mol

SC[PH:4][CH2:3][NH:2][OH:1] → SC[PH:4][NH:2][CH2:3][OH:1] (rearrangement): broken O1–N2, C3–P4; formed O1–C3, N2–P4; barrier 267 ± 2 kJ/mol; ΔE -176 ± 2 kJ/mol

SC[PH:4][CH2:3][NH:2][OH:1] → SC[PH:4][OH:1].[NH:2]=[CH2:3] (fragmentation): broken O1–N2, C3–P4; formed O1–P4; barrier 281 ± 9 kJ/mol; ΔE -127 ± 2 kJ/mol

SCP[CH2:3][NH:2][OH:1] → SCP[CH3:3].[O:1]=[NH:2] (fragmentation): broken O1–H4, N2–C3; formed C3–H4; barrier 431 ± 2 kJ/mol; ΔE 104 ± 2 kJ/mol

---

C[C@H]1C[C@@:1]([NH2:2])([OH:3])BN1 → CC1C[C:1](=[O:3])BN1.[NH3:2] (loss of ammonia): broken C1–N2, O3–H4; formed N2–H4; barrier 181 ± 2 kJ/mol; ΔE 37 ± 2 kJ/mol

C[C@H]1C[C@@:1]([NH2:2])([OH:3])BN1 → CC1C[C:1](=[NH:2])BN1.[OH2:3] (loss of water): broken C1–O3, N2–H4; formed O3–H4; barrier 219 ± 2 kJ/mol; ΔE 41 ± 2 kJ/mol

C[C@@H]1NB[C@@:2](O)([NH2:3])[CH2:1]1 → CC1NB[C:2](O)=[CH:1]1.[NH3:3] (loss of ammonia): broken C1–H4, C2–N3; formed N3–H4; barrier 295 ± 2 kJ/mol; ΔE 46 ± 2 kJ/mol

C[C@@H]1NB[C@@:2](O)([NH2:3])[CH2:1]1 → CC(NB[C:2](O)=[NH:3])[CH3:1] (rearrangement): broken C1–C2, N3–H4; formed C1–H4; barrier 370 ± 2 kJ/mol; ΔE -16 ± 2 kJ/mol

N[C@]1(O)B[NH:3][C@@H:2]([CH3:1])C1 → NC(O)(B[NH2:3])C[CH:2]=[CH2:1] (rearrangement): broken C1–H4, C2–N3; formed N3–H4; barrier 372 ± 2 kJ/mol; ΔE 47 ± 2 kJ/mol

C[C@H:1]1[CH2:2][C@@](N)(O)B[NH:3]1 → C/[CH:1]=[N:3]\BC(N)(O)[CH3:2] (rearrangement): broken C1–C2, N3–H4; formed C2–H4; barrier 468 ± 2 kJ/mol; ΔE 85 ± 2 kJ/mol

---

CC[C@]1(C)CS[C@H:1]([OH:2])[N:3]1[OH:4] → CCC1(C)CS[C:1](=[O:2])[NH:3]1.[OH2:4] (loss of water): broken C1–H5, O2–H6, N3–O4; formed N3–H5, O4–H6; barrier 231 ± 3 kJ/mol; ΔE -208 ± 3 kJ/mol

CC[C@:1]1(C)CS[C@H](O)[N:2]1[OH:3] → CC[C@H:1](C)CS[C@H](O)[N:2]=[O:3] (rearrangement): broken C1–N2, O3–H4; formed C1–H4; barrier 439 ± 3 kJ/mol; ΔE 95 ± 3 kJ/mol

---

C[C@@:2]1(C=[CH2:1])C[C@@H:3]1[CH2:4]O → C/[C:2](=C/[CH3:1])C/[CH:3]=[CH:4]/O (rearrangement): broken C2–C3, C4–H5; formed C1–H5; barrier 157 ± 1 kJ/mol; ΔE -45 ± 1 kJ/mol

C[C@@]1([CH:2]=[CH2:1])C[C@@H]1C[OH:3] → C[C@@]12C[C@@H]1C[O:3][C@H:2]2[CH3:1] (rearrangement): broken O3–H4; formed C1–H4, C2–O3; barrier 226 ± 1 kJ/mol; ΔE -61 ± 1 kJ/mol

C[C@@]1([CH:2]=[CH2:1])C[C@@H]1C[OH:3] → C[C@@]12C[C@@H]1C[O:3][CH2:1][CH2:2]2 (rearrangement): broken O3–H4; formed C1–O3, C2–H4; barrier 275 ± 2 kJ/mol; ΔE -47 ± 1 kJ/mol

C=C[C@:1]1(C)C[C@@H:2]1[CH2:3][OH:4] → C=C[C:1](C)(C[CH:2]=[CH2:3])[OH:4] (rearrangement): broken C1–C2, C3–O4; formed C1–O4; barrier 307 ± 8 kJ/mol; ΔE -34 ± 1 kJ/mol

C[C@@:2]1(C=[CH2:1])C[C@@H:3]1[CH2:4][OH:5] → C/[C:2](=C\[CH2:1][OH:5])C[CH:3]=[CH2:4] (rearrangement): broken C2–C3, C4–O5; formed C1–O5; barrier 315 ± 2 kJ/mol; ΔE -22 ± 1 kJ/mol

C=C[C@]1(C)[CH2:1][C@@H:2]1C[OH:3] → C=CC(C)([CH3:1])[CH:2]1C[O:3]1 (rearrangement): broken C1–C2, O3–H4; formed C1–H4, C2–O3; barrier 322 ± 1 kJ/mol; ΔE 17 ± 1 kJ/mol